Calculated reaction energies (gas phase, electronic energies; relative to the pair in contact; products in contact)

Clc1ccc(C2=[CH:1][CH2:2]2)cc1.[Br-:3] → Clc1ccc(C([CH-:1][Br:3])=[CH2:2])cc1 (two become one): broken C1-C2; formed C1-Br3; reaction energy 15.0 ± 0.8 kcal/mol

Clc1ccc([C:1]2=C[CH2:2]2)cc1.[Br-:3] → Clc1ccc(/[C-:1]=C/[CH2:2][Br:3])cc1 (two become one): broken C1-C2; formed C2-Br3; reaction energy 19.9 ± 0.8 kcal/mol

C1=C(c2cc[c:1]([Cl:2])cc2)C1.[Br-:3] → C1=C(c2cc[c:1]([Br:3])cc2)C1.[Cl-:2] (substitution at carbon): broken C1-Cl2; formed C1-Br3; reaction energy 7.5 ± 0.8 kcal/mol

Clc1ccc([C:1]2=C[CH2:2]2)cc1.[Br-:3] → Clc1ccc([C-:1](C=[CH2:2])[Br:3])cc1 (two become one): broken C1-C2; formed C1-Br3; reaction energy 0.8 ± 0.8 kcal/mol

Clc1ccc(C2=[CH:1][CH2:2]2)cc1.[Br-:3] → Clc1ccc(C(=[CH-:1])[CH2:2][Br:3])cc1 (two become one): broken C1-C2; formed C2-Br3; reaction energy 27.1 ± 0.8 kcal/mol

* * *

COCC1=[CH:1][CH2:2]1.[Br-:3] → COC/C(=[CH:1]\[Br:3])[CH2-:2] (two become one): broken C1-C2; formed C1-Br3; reaction energy 15.4 ± 0.6 kcal/mol

COC[C:1]1=C[CH2:2]1.[Br-:3] → COC/[C-:1]=C/[CH2:2][Br:3] (two become one): broken C1-C2; formed C2-Br3; reaction energy 25.0 ± 0.5 kcal/mol

COCC1=[CH:1][CH2:2]1.[Br-:3] → COCC(=[CH-:1])[CH2:2][Br:3] (two become one): broken C1-C2; formed C2-Br3; reaction energy 28.4 ± 0.5 kcal/mol

* * *

O=C(O)CC1=[CH:1][CH2:2]1.[Cl-:3] → O=C(O)CC(=[CH-:1])[CH2:2][Cl:3] (two become one): broken C1-C2; formed C2-Cl3; reaction energy 21.3 ± 0.6 kcal/mol

O=C(O)CC1=[CH:1][CH2:2]1.[Cl-:3] → O=C(O)C/C(=[CH:1]\[Cl:3])[CH2-:2] (two become one): broken C1-C2; formed C1-Cl3; reaction energy 10.2 ± 0.6 kcal/mol

O=C(O)C[C:1]1=C[CH2:2]1.[Cl-:3] → O=C(O)C/[C-:1]=C/[CH2:2][Cl:3] (two become one): broken C1-C2; formed C2-Cl3; reaction energy 18.3 ± 0.6 kcal/mol

O=C(O)[CH2:3][C:1]1=C[CH2:2]1.[Cl-] → O=C(O)/[CH:3]=[CH:1]\C=[CH2:2].[Cl-] (exchange): broken C1-C2, C3-H4; formed C1-H4; reaction energy -37.9 ± 0.6 kcal/mol

O=[C:2](O)[CH2:1]C1=CC1.[Cl-:3] → C1=C([CH2:1][Cl:3])C1.O=[C-:2]O (substitution at carbon): broken C1-C2; formed C1-Cl3; reaction energy 62.5 ± 0.6 kcal/mol

* * *

C1=C([CH:1]2C[O:2]2)C1.[Cl-:3] → C1=C([CH:1](C[O-:2])[Cl:3])C1 (two become one): broken C1-O2; formed C1-Cl3; reaction energy 16.7 ± 0.5 kcal/mol

C1C([CH:2]2C[O:3]2)=[CH:1]1.[Cl-:4] → C1/C(=[CH:2]/C[O-:3])[CH:1]1[Cl:4] (two become one): broken C2-O3; formed C1-Cl4; reaction energy 10.8 ± 0.5 kcal/mol

C1OC1C1=[CH:1][CH2:2]1.[Cl-:3] → C1OC1/C(=[CH:1]\[Cl:3])[CH2-:2] (two become one): broken C1-C2; formed C1-Cl3; reaction energy 8.4 ± 0.5 kcal/mol

C1OC1C1=[CH:1][CH2:2]1.[Cl-:3] → C1OC1C(=[CH-:1])[CH2:2][Cl:3] (two become one): broken C1-C2; formed C2-Cl3; reaction energy 19.8 ± 0.5 kcal/mol

* * *

C1=C([CH2:1][F:2])C1.[Cl-:3] → C1=C([CH2:1][Cl:3])C1.[F-:2] (substitution at carbon): broken C1-F2; formed C1-Cl3; reaction energy 26.6 ± 0.4 kcal/mol

FC[C:1]1=C[CH2:2]1.[Cl-:3] → FC/[C-:1]=C/[CH2:2][Cl:3] (two become one): broken C1-C2; formed C2-Cl3; reaction energy 16.4 ± 0.4 kcal/mol

FCC1=[CH:1][CH2:2]1.[Cl-:3] → FC/C(=[CH:1]\[Cl:3])[CH2-:2] (two become one): broken C1-C2; formed C1-Cl3; reaction energy 9.0 ± 0.4 kcal/mol

FCC1=[CH:1][CH2:2]1.[Cl-:3] → FCC(=[CH-:1])[CH2:2][Cl:3] (two become one): broken C1-C2; formed C2-Cl3; reaction energy 19.5 ± 0.4 kcal/mol

FC[C:1]1=C[CH2:2]1.[Cl-:3] → FC/[C:1](=C\[CH2-:2])[Cl:3] (two become one): broken C1-C2; formed C1-Cl3; reaction energy 0.3 ± 0.4 kcal/mol

* * *

CC#C[C:1]1=C[CH2:2]1.[Cl-:3] → C[C-]=C=[C:1]=C[CH2:2][Cl:3] (two become one): broken C1-C2; formed C2-Cl3; reaction energy 12.1 ± 0.5 kcal/mol

CC#C[C:1]1=C[CH2:2]1.[Cl-:3] → C[C-]=C=[C:1](C=[CH2:2])[Cl:3] (two become one): broken C1-C2; formed C1-Cl3; reaction energy -1.5 ± 0.5 kcal/mol

CC#CC1=[CH:1][CH2:2]1.[Cl-:3] → CC#C/C(=[CH:1]\[Cl:3])[CH2-:2] (two become one): broken C1-C2; formed C1-Cl3; reaction energy 11.4 ± 0.5 kcal/mol

CC#CC1=[CH:1][CH2:2]1.[Cl-:3] → CC#C/C(=[CH:1]/[Cl:3])[CH2-:2] (two become one): broken C1-C2; formed C1-Cl3; reaction energy 7.1 ± 0.5 kcal/mol

* * *

NC1=[CH:1][CH2:2]1.[Cl-:3] → N/C(=[CH:1]\[Cl:3])[CH2-:2] (two become one): broken C1-C2; formed C1-Cl3; reaction energy 17.3 ± 0.4 kcal/mol

* * *

[Cl-:2].c1csc(C2=[CH:1]C2)c1 → c1csc([C-]2C[CH:1]2[Cl:2])c1 (addition): formed C1-Cl2; reaction energy 17.7 ± 0.7 kcal/mol

C1=[C:1](c2cccs2)[CH2:2]1.[Cl-:3] → C([C-:1](c1cccs1)[Cl:3])=[CH2:2] (two become one): broken C1-C2; formed C1-Cl3; reaction energy -6.8 ± 0.8 kcal/mol

[Cl-:3].c1csc(C2=[CH:1][CH2:2]2)c1 → c1csc(C(=[CH-:1])[CH2:2][Cl:3])c1 (two become one): broken C1-C2; formed C2-Cl3; reaction energy 18.9 ± 0.6 kcal/mol

C1=C([c:1]2[cH:2]cc[s:3]2)C1.[Cl-:4] → C1=C([C:1]#[C:2]/C=C\[S-:3])C1.[ClH:4] (exchange): broken C1-S3, C2-H5; formed H5-Cl4; reaction energy 51.4 ± 0.6 kcal/mol